Calculated reactions (electronic energies, gas phase; relative to separate molecules; closed-shell steps only; machine-learned potential)

{"reactant": "C/C=C1\\C=C(NC)N(N)SC1", "reactions_kj_mol": [{"product": "C/C=C(/C=S)C/C(=N/N)NC", "barrier": 262, "error": 3}, {"product": "C/C=C(\\C=C=NC)CS[N-][NH3+]", "barrier": 283, "error": 3}, {"product": "C/C=C1/CSN(N)C(=N)C1C", "barrier": 289, "error": 9, "type": "[1,3] shift of a group"}]}
{"reactant": "CC1=CC[C@@](C)(CO)[C@]1(S)Cl", "reactions_kj_mol": [{"product": "CC1=C(S)C(C)(CO)C=C1.Cl", "barrier": 121, "error": 3, "type": "loss of hydrogen chloride"}, {"product": "CC1=CCC(C)(CO)C1=S.Cl", "barrier": 135, "error": 3, "type": "loss of hydrogen chloride"}, {"product": "CC1=C(Cl)C(C)(CO)C=C1.S", "barrier": 205, "error": 3, "type": "loss of hydrogen sulfide"}, {"product": "C[C@@]1(CO)CC[C@]2(C)S[C@]12Cl", "barrier": 219, "error": 3}, {"product": "C/C=C/CC(C)(CO)C(=S)Cl", "barrier": 319, "error": 3}, {"product": "C=O.CC1=CC[C@H](C)[C@]1(S)Cl", "barrier": 396, "error": 3, "type": "loss of formaldehyde"}]}
{"reactant": "C=CN1C[C@@H](C)[C@](C)(N)C1", "reactions_kj_mol": [{"product": "C[C@@H]1N[C@]2(C)CN1C[C@H]2C", "barrier": 260, "error": 3}, {"product": "C.C=CN1CC(=N)C(C)C1", "barrier": 363, "error": 9, "type": "loss of methane"}, {"product": "C=CN(CCC)CC(C)=N", "barrier": 406, "error": 3}]}
{"reactant": "C/C=C(/NO)NC(=C=O)CC", "reactions_kj_mol": [{"product": "C/C=C1\\NC(CC)=C([O-])[NH+]1O", "barrier": 17, "error": 3, "type": "ring closure (ring of 5)"}, {"product": "CC[C@@]12N[C@]1(NO)[C@H](C)C2=O", "barrier": 84, "error": 3}, {"product": "CCC(=C=O)N/C(CC)=N\\O", "barrier": 197, "error": 3, "type": "[1,3] hydrogen shift"}, {"product": "CCC1=C([O-])C(C)/C(=N\\O)[NH2+]1", "barrier": 217, "error": 3}, {"product": "CCC(=C=O)/N=C(/CC)NO", "barrier": 245, "error": 3, "type": "[1,3] hydrogen shift"}, {"product": "CC=C=NO.CCC(N)=C=O", "barrier": 270, "error": 3}]}
{"reactant": "BrC1(Br)SC12CS2", "reactions_kj_mol": [{"product": "S=C(Br)C1(Br)CS1", "barrier": 131, "error": 2}, {"product": "S=C(Br)C(=S)CBr", "barrier": 179, "error": 2}, {"product": "C=C(SBr)C(=S)Br", "barrier": 181, "error": 2}, {"product": "[S-]CC1=[S+]C1(Br)Br", "barrier": 213, "error": 9, "type": "ring opening"}, {"product": "Br[C@@]12SC[C@]1(Br)S2", "barrier": 266, "error": 2}]}
{"reactant": "CC1COC(=O)/C(=C\\N)O1", "reactions_kj_mol": [{"product": "CC1COC(O)=C(C=N)O1", "barrier": 62, "error": 3, "type": "[1,5] hydrogen shift"}, {"product": "C=CCOC(=O)C(=O)CN", "barrier": 256, "error": 3}]}
{"reactant": "CNSC(=N)N.O=C1CC=CN1", "reactions_kj_mol": [{"product": "CN(SC(=N)N)C1CCC(=O)N1", "barrier": 197, "error": 4, "type": "addition"}]}
{"reactant": "C[BH-]1C(C)C1(C)C#[O+]", "reactions_kj_mol": [{"product": "CB1[C@@H](C)[C@@]1(C)C=O", "barrier": 68, "error": 2, "type": "[1,3] hydrogen shift"}, {"product": "CB1C(=O)[C@@H](C)[C@@H]1C", "barrier": 221, "error": 2}, {"product": "C=CBC.CC#CO", "barrier": 233, "error": 2}, {"product": "CC1[B-]2(C)C(=[OH+])C12C", "barrier": 249, "error": 3}]}
{"reactant": "C/C(O)=C/NO.CC1(N)NP1", "reactions_kj_mol": [{"product": "C/C(O)=C/NOPC(C)(N)N", "barrier": 141, "error": 3}]}
{"reactant": "C=C(C)C1(Cl)N=C(S)PO1", "reactions_kj_mol": [{"product": "C=C(C)C1(Cl)NC(=S)PO1", "barrier": 140, "error": 3, "type": "[1,3] hydrogen shift"}, {"product": "CC(C)=C(Cl)/N=C(/S)P=O", "barrier": 158, "error": 3}, {"product": "C=C(C)/C(Cl)=N/C(S)P=O", "barrier": 170, "error": 3}, {"product": "C=C(C)C(Cl)(N=C=S)OP", "barrier": 280, "error": 3}]}
{"reactant": "C=C(Cl)OC.C=NC#COC", "reactions_kj_mol": [{"product": "COC1=C=NCC(Cl)(OC)C1", "barrier": 94, "error": 3, "type": "[4+2] cycloaddition"}, {"product": "COC1=C=NCCC1(Cl)OC", "barrier": 101, "error": 3, "type": "[4+2] cycloaddition"}]}
{"reactant": "CC#CC1(C#CCl)CN1", "reactions_kj_mol": [{"product": "C=[NH+][C-](C#CC)C#CCl", "barrier": 159, "error": 3, "type": "ring opening"}, {"product": "CC#CC1=C=C(Cl)NC1", "barrier": 239, "error": 3, "type": "[1,3] shift of a group"}, {"product": "CC=C=C(C#CCl)C=N", "barrier": 349, "error": 9}, {"product": "C/C=C1/N2CC12C#CCl", "barrier": 363, "error": 3}, {"product": "C#CCl.CC#CC1=NC1", "barrier": 380, "error": 3}]}